Easiest reactions found, calculated (gas phase, no zero-point energy; products apart)

**C=C1SPCC(C)(Cl)S1**
  C=C1SPC=C(C)S1.Cl   barrier 41.8 ± 0.6 kcal/mol; reaction energy +16.1 ± 0.6 kcal/mol
  CC(=S)SP/C=C(\C)Cl   barrier 49.9 ± 0.6 kcal/mol; reaction energy +7.8 ± 0.6 kcal/mol
  CC(=S)SP/C=C(/C)Cl   barrier 52.4 ± 0.6 kcal/mol; reaction energy +8.1 ± 0.7 kcal/mol
  CC(=S)SC(C)(Cl)C=P   barrier 54.2 ± 0.7 kcal/mol; reaction energy +26.6 ± 0.6 kcal/mol
  C=C(Cl)CPSC(C)=S   barrier 55.0 ± 0.6 kcal/mol; reaction energy +10.0 ± 0.6 kcal/mol
  CC1(Cl)CPCC(=S)S1   barrier 56.1 ± 0.6 kcal/mol; reaction energy +2.0 ± 0.6 kcal/mol
  C=CSC(C)(Cl)CP=S   barrier 59.0 ± 2.1 kcal/mol; reaction energy +10.8 ± 0.6 kcal/mol
  C=C(S)SP/C=C(/C)Cl   barrier 69.3 ± 2.1 kcal/mol; reaction energy +17.5 ± 0.6 kcal/mol


**C#CCC(CC=O)C(F)(F)F**
  C=C=C.O=C/C=C/C(F)(F)F   barrier 54.4 ± 0.8 kcal/mol; reaction energy +26.2 ± 0.8 kcal/mol
  O[C@H]1C=C=C[C@H](C(F)(F)F)C1   barrier 54.6 ± 0.8 kcal/mol; reaction energy +17.0 ± 0.8 kcal/mol
  O[C@H]1C=C=C[C@@H](C(F)(F)F)C1   barrier 55.9 ± 0.8 kcal/mol; reaction energy +17.2 ± 0.8 kcal/mol
  C=C1CC(C(F)(F)F)CC1=O   barrier 71.7 ± 0.8 kcal/mol; reaction energy -37.0 ± 0.8 kcal/mol
  C#CCC(CC=O)=C(F)F.F   barrier 75.6 ± 0.8 kcal/mol; reaction energy +30.8 ± 0.8 kcal/mol